Computed reactions, easiest found (gas phase, electronic energies; reactants and products apart; ±3 kJ/mol)

reactant: COC(=O)OCC(=O)O.Cl
product: COC(=O)OCC(O)(O)Cl
barrier: 114 kJ/mol
reaction energy: 16 kJ/mol

reactant: COC(=O)OCC(=O)O.Cl
product: COC(=O)Cl.O=C(O)CO
barrier: 167 kJ/mol
reaction energy: 42 kJ/mol

reactant: COC(=O)OCC#N.NN
product: COC(=O)NN.N#CCO
barrier: 124 kJ/mol
reaction energy: -30 kJ/mol

reactant: COC(=O)OCC#N.NN
product: COC(=O)OCC(=N)NN
barrier: 190 kJ/mol
reaction energy: -85 kJ/mol

reactant: NPC1=C([C@@H](N)O)[C@H](Cl)CO1
product: NP[C@]1(Cl)OCC=C1[C@@H](N)O
barrier: 97 kJ/mol
reaction energy: 0 kJ/mol

reactant: NPC1=C([C@@H](N)O)[C@H](Cl)CO1
product: N.NPC1=C(C=O)C(Cl)CO1
barrier: 152 kJ/mol
reaction energy: 23 kJ/mol

reactant: NPC1=C([C@@H](N)O)[C@H](Cl)CO1
product: N/C=C1\C(=P\N)OCC1Cl.O
barrier: 216 kJ/mol
reaction energy: 16 kJ/mol

reactant: NPC1=C([C@@H](N)O)[C@H](Cl)CO1
product: C/C(Cl)=C(\C(=O)PN)C(N)O
barrier: 291 kJ/mol
reaction energy: -9 kJ/mol

reactant: NPC1=C([C@@H](N)O)[C@H](Cl)CO1
product: C=C(Cl)[C@H](C(=O)PN)[C@@H](N)O
barrier: 293 kJ/mol
reaction energy: -2 kJ/mol